Calculated reactions, lowest barriers found (gas phase, no zero-point energy; products apart; closed-shell steps only)

From C=N/N=C(/F)C#N

| product | reaction energy (kcal/mol) | barrier (kcal/mol) | kind |
|---|---|---|---|
| N#CC1(F)CN=N1 | 13.8 ± 0.5 | 45.8 ± 0.5 | ring closure (ring of 4) |
| [CH]N/N=C(/F)C#N | 43.0 ± 0.5 | 84.9 ± 0.5 | [1,2] hydrogen shift |

---

From C=CC(c1ccc(N)cc1)S(C)=O

| product | reaction energy (kcal/mol) | barrier (kcal/mol) | kind |
|---|---|---|---|
| C=CC(c1ccc(N)cc1)[S+]([CH2-])O | 29.4 ± 0.9 | 50.7 ± 0.9 | [1,3] hydrogen shift |
| CS(=O)C1(c2ccc(N)cc2)CC1 | 1.8 ± 0.9 | 69.3 ± 0.9 |  |

---

From C=CC(COC)S(C)=O

| product | reaction energy (kcal/mol) | barrier (kcal/mol) | kind |
|---|---|---|---|
| C/C=C\COC.C=S=O | 16.8 ± 0.6 | 41.0 ± 0.7 |  |
| C=C[C-](COC)[S+](C)O | 22.6 ± 0.6 | 49.9 ± 0.6 | [1,3] hydrogen shift |
| C=CC(COC)[S+]([CH2-])O | 29.1 ± 0.6 | 53.3 ± 0.6 | [1,3] hydrogen shift |
| C=C[CH-][S+](C)OCOC | 25.8 ± 0.6 | 74.6 ± 0.6 | [1,3] shift of a group |
| COC[C-]1CCO[S+]1C | 26.4 ± 0.6 | 84.3 ± 0.7 |  |

---

From CC1CC=C(CN)O1

| product | reaction energy (kcal/mol) | barrier (kcal/mol) | kind |
|---|---|---|---|
| C=CC/C=C(\O)CN | 10.8 ± 0.6 | 61.3 ± 0.6 |  |
| CC/C=C\C(=O)CN | 0.8 ± 0.6 | 64.8 ± 0.6 |  |
| C/C=C\CC(=O)CN | 2.7 ± 0.6 | 67.4 ± 0.6 |  |
| C=CCCC(=O)CN | 2.3 ± 0.6 | 71.2 ± 0.6 |  |
| C.NCc1ccco1 | 5.8 ± 0.6 | 91.2 ± 2.1 | loss of methane |
| C=N.CC1CC=CO1 | 26.4 ± 0.6 | 110.2 ± 0.6 |  |

---

From N/C=C\C[SiH3]

| product | reaction energy (kcal/mol) | barrier (kcal/mol) | kind |
|---|---|---|---|
| C1=CN[SiH2]C1.[H][H] | 0.2 ± 0.4 | 51.3 ± 0.4 | loss of hydrogen |
| C=CC=N.[SiH4] | 27.9 ± 0.4 | 59.4 ± 0.4 |  |
| NCC1C[SiH2]1 | 15.5 ± 0.3 | 61.2 ± 0.4 |  |
| C/C=C\N[SiH3] | -12.1 ± 0.4 | 65.2 ± 0.4 |  |
| N=CCC[SiH3] | 0.4 ± 0.4 | 72.1 ± 0.3 | [1,3] hydrogen shift |

---

From C=C1S[C@H](C)[C@@H]1C

| product | reaction energy (kcal/mol) | barrier (kcal/mol) | kind |
|---|---|---|---|
| C=CC(C)C(=C)S | 6.9 ± 0.5 | 55.1 ± 2.1 |  |
| C=CC(C)C(C)=S | 2.0 ± 0.5 | 61.6 ± 2.1 |  |
| C#C[C@@H](C)[C@@H](C)S | 17.9 ± 0.5 | 74.5 ± 2.1 |  |
| C=C1SCCC1C | -14.8 ± 0.5 | 79.8 ± 0.5 |  |